Lowest calculated barriers found (gas phase, no zero-point energy; relative to separate molecules; products apart, ions in contact; closed-shell steps only; machine-learned potential)

reaction, barrier, reaction energy (kcal/mol)
C=C(C)CCSCCC -> CCCSC1CC1(C)C | 77.3 ± 2.1 | 4.4 ± 0.6
C=C(C)CCSCCC -> C[C@@H]1CCSC[C@H](C)C1 | 96.1 ± 0.6 | -16.3 ± 0.6
NC1([SiH2]O)CS1 -> C=C(N)S[SiH2]O | 45.4 ± 0.4 | -15.2 ± 0.4
NC1([SiH2]O)CS1 -> N[C@@]1(S)C[Si@H]1O | 65.9 ± 0.4 | 14.7 ± 0.4
CSN(O)C(C)CS -> CS/N=C(/C)CS.O | 46.0 ± 0.6 | -31.4 ± 0.6
CSN(O)C(C)CS -> C=C(C)N(O)SC.S | 77.1 ± 0.6 | 18.4 ± 0.6
CSN(O)C(C)CS -> CSNC(C)(O)CS | 80.1 ± 0.6 | -39.6 ± 0.6
CC(CCl)C/C=C(/O)CF -> CC(CCl)CCC(=O)CF | 59.8 ± 0.7 | -10.4 ± 0.7
CC(CCl)C/C=C(/O)CF -> C=C(O)/C=C/C(C)CCl.F | 66.7 ± 0.8 | 5.6 ± 0.7
CC(=O)C1=C(N=O)C1 -> C=C(C#[N+][O-])C(C)=O | 12.6 ± 0.6 | -46.4 ± 0.6
CC(=O)C1=C(N=O)C1 -> C[C@@]12ON=C3C[C@]31O2 | 52.0 ± 0.6 | 25.9 ± 0.6
CC(=O)C1=C(N=O)C1 -> C/C(O)=C1C=C/1N=O | 63.1 ± 2.1 | 17.0 ± 2.1
CC(=O)C1=C(N=O)C1 -> C=C(O)C1=C(N=O)C1 | 70.0 ± 0.6 | 5.5 ± 2.1
NC/C(F)=C\Cl.O=C1NC12CC2 -> NC/C(F)=C\Cl.OC1=NC12CC2 | 10.3 ± 0.8 | 10.4 ± 0.8
NC/C(F)=C\Cl.O=C1NC12CC2 -> OC1(NC/C(F)=C\Cl)NC12CC2 | 29.1 ± 0.9 | -17.6 ± 0.8
NC/C(F)=C\Cl.O=C1NC12CC2 -> NCC(F)(CCl)OC1=NC12CC2 | 36.2 ± 0.8 | -13.3 ± 0.8
NC/C(F)=C\Cl.O=C1NC12CC2 -> NC[C@@H](F)[C@@H](Cl)N1C(=O)C12CC2 | 59.0 ± 0.9 | -24.4 ± 0.8
C=C(C)[NH+]1[BH2-]C1.C=CC1CC1=S -> C=C[C@@H]1C[C@@H]1SC/C(C)=[N+]1\[BH2-]C1 | 19.4 ± 0.8 | -34.0 ± 0.8
C=C(C)[NH+]1[BH2-]C1.C=CC1CC1=S -> BC[NH+]=C(C)C.C=CC1=C([S-])C1 | 30.7 ± 0.9 | 11.1 ± 0.9
CC(=O)C(C)NO -> C[C@@H]1NO[C@]1(C)O | 50.6 ± 0.5 | 11.6 ± 0.5
CC(=O)C(C)NO -> CC(=O)O.CC=N | 51.8 ± 0.5 | -35.1 ± 0.5
CC(=O)C(C)NO -> CC(=N)C(C)=O.O | 54.5 ± 0.5 | -28.9 ± 0.5
CC(=O)C(C)NO -> C=C(O)C(C)NO | 68.5 ± 0.5 | 9.3 ± 0.5
CC(=O)C(C)NO -> C/C(O)=C(\C)NO | 75.6 ± 0.5 | 6.8 ± 0.5
CC(=O)C(C)NO -> C=CC(C)=O.NO | 76.5 ± 0.5 | 21.1 ± 0.5
CC(=O)C(C)NO -> CNC(O)C(C)=O | 81.4 ± 0.5 | -31.6 ± 0.5
Cl[C@@H](Br)[C@@H]1CN1 -> Cl[C@@H]1NC[C@H]1Br | 56.3 ± 2.0 | -7.2 ± 0.4
Cl[C@@H](Br)[C@@H]1CN1 -> Br.Cl/C=C1/CN1 | 61.7 ± 2.0 | 27.1 ± 0.4
Cl[C@@H](Br)[C@@H]1CN1 -> Br/C=C1\CN1.Cl | 72.7 ± 0.4 | 26.0 ± 0.4
CB(N)C(=N)O.N#CC1=CC1F -> CB(N)C(=O)N[C@@H]1[C@@H](F)[C@H]1C#N | 12.0 ± 0.8 | -46.3 ± 0.8
CB(N)C(=N)O.N#CC1=CC1F -> CB(N)/N=C(\C(=N)O)C1=CC1F | 51.3 ± 0.8 | -22.6 ± 0.8
CB(N)C(=N)O.N#CC1=CC1F -> CB(N)/C(O)=N\N=C=C1CC1F | 88.5 ± 0.9 | 16.5 ± 0.8
C=CC/N=C(\C)[SiH2]N=C -> C=C/C=N/C1(C)[SiH2]N1C | 51.0 ± 0.6 | 12.9 ± 0.6
C=C(CNC)OC(=S)Cl -> C#CCNC.O=C(S)Cl | 47.5 ± 0.6 | 20.0 ± 0.6
C=C(CNC)OC(=S)Cl -> C=C=CNC.O=C(S)Cl | 50.0 ± 0.6 | 16.2 ± 0.6
C=C(CNC)OC(=S)Cl -> CNCC(=O)CC(=S)Cl | 52.4 ± 0.6 | -13.6 ± 0.6
C=C(CNC)OC(=S)Cl -> C=C(Cl)CNC.O=C=S | 53.5 ± 0.6 | -24.3 ± 0.6